Easiest calculated reactions found for NCCl, by partner (gas phase, electronic energies; relative to separate molecules; products apart, ions in contact; from a machine-learned potential)

dimethylborane: CB(C)Cl.CN, barrier 62 ± 2 kJ/mol, ΔE -140 ± 2 kJ/mol
hydroxylamine: C=N.[Cl-].[NH3+]O, barrier 73 ± 2 kJ/mol, ΔE 11 ± 1 kJ/mol
formonitrile oxide: C=N.O/N=C\Cl, barrier 76 ± 2 kJ/mol, ΔE -21 ± 2 kJ/mol
hydrogen bromide: Cl.NCBr, barrier 81 ± 1 kJ/mol, ΔE -10 ± 1 kJ/mol
ozone: NC(Cl)OOO, barrier 85 ± 9 kJ/mol, ΔE -192 ± 2 kJ/mol
hydrazoic acid: C=N.Cl.[N-]=[N+]=N, barrier 89 ± 2 kJ/mol, ΔE 87 ± 2 kJ/mol
2-methoxybutadiene: C=CC(Cl)(CCN)OC, barrier 146 ± 3 kJ/mol, ΔE -54 ± 3 kJ/mol
silane: CN.[SiH3]Cl, barrier 165 ± 2 kJ/mol, ΔE -126 ± 1 kJ/mol
1,3-butadiene: C/C=C\CNCCl, barrier 179 ± 2 kJ/mol, ΔE -67 ± 2 kJ/mol